Computed reactions, easiest found (gas phase, no zero-point energy; products apart; closed-shell steps only; machine-learned potential)

From [SiH3]C/C=C/CCl

| product | barrier (eV) | reaction energy (eV) |
|---|---|---|
| C=CC(Cl)C[SiH3] | 1.89 ± 0.02 | 0.05 ± 0.02 |
| C=CC([SiH3])CCl | 2.14 ± 0.02 | 0.11 ± 0.02 |
| ClCCC1C[SiH2]1 | 2.41 ± 0.02 | 0.43 ± 0.02 |
| C=C/C=C\[SiH3].Cl | 2.42 ± 0.02 | 0.70 ± 0.02 |
| C=C/C=C/[SiH3].Cl | 2.44 ± 0.02 | 0.64 ± 0.02 |
| ClCC1CC[SiH2]1 | 2.85 ± 0.09 | -0.20 ± 0.02 |

---

From Fc1ccc(/C=C/C[SiH3])cc1

| product | barrier (eV) | reaction energy (eV) |
|---|---|---|
| FC1=CC/C(=C\C2C[SiH2]2)C=C1 | 2.58 ± 0.04 | 1.72 ± 0.03 |

---

From [SiH3]/C=C/C[SiH3]

| product | barrier (eV) | reaction energy (eV) |
|---|---|---|
| C=CC([SiH3])[SiH3] | 1.99 ± 0.02 | 0.01 ± 0.02 |
| [SiH3]CC1C[SiH2]1 | 2.40 ± 0.02 | 0.51 ± 0.02 |
| C=CC=[SiH2].[SiH4] | 3.11 ± 0.02 | 2.03 ± 0.02 |
| [H][H].[SiH3]CC1=C[SiH2]1 | 4.17 ± 0.02 | 2.04 ± 0.02 |

---

From O=C(O)C/C=C/C[SiH3]

| product | barrier (eV) | reaction energy (eV) |
|---|---|---|
| C=CCC[SiH3].O=C=O | 2.00 ± 0.02 | -0.10 ± 0.02 |
| O=C1CCC(C[SiH3])O1 | 2.91 ± 0.02 | -0.38 ± 0.02 |
| OC(O)=C/C=C/C[SiH3] | 3.08 ± 0.02 | 0.90 ± 0.02 |
| O.O=C=C/C=C/C[SiH3] | 3.43 ± 0.02 | 1.48 ± 0.02 |

---

From N#Cc1ccc(/C=C\C[SiH3])cc1

| product | barrier (eV) | reaction energy (eV) |
|---|---|---|
| N#CC1=CC/C(=C\C=C/[SiH3])C=C1 | 2.25 ± 0.04 | 1.20 ± 0.04 |
| N#CC1=CCC2=CC1[SiH2]CC=C2 | 2.75 ± 0.04 | 1.27 ± 0.04 |
| N#CC1=CC/C(=C/C=C/[SiH3])C=C1 | 3.28 ± 0.09 | 1.21 ± 0.04 |

---

From [SiH3]C/C=C/c1ccc(Cl)cc1

| product | barrier (eV) | reaction energy (eV) |
|---|---|---|
| ClC1=CC/C(=C\C2C[SiH2]2)C=C1 | 2.58 ± 0.04 | 1.72 ± 0.03 |

---

From C=C(C)/C=C/C[SiH3]

| product | barrier (eV) | reaction energy (eV) |
|---|---|---|
| CC1=CC(C[SiH3])C1 | 1.93 ± 0.02 | 0.49 ± 0.02 |
| CC(C)=CC1C[SiH2]1 | 2.19 ± 0.02 | 0.54 ± 0.02 |
| C=C(C)CC1C[SiH2]1 | 2.54 ± 0.02 | 0.64 ± 0.02 |
| CC(C)=C/C=C/[SiH3] | 3.20 ± 0.02 | -0.06 ± 0.02 |

---

From [SiH3]C/C=C/Oc1ccccc1

| product | barrier (eV) | reaction energy (eV) |
|---|---|---|
| C#CC[SiH3].O=C1C=CC=CC1 | 3.14 ± 0.03 | 1.95 ± 0.03 |
| O=CC(C[SiH3])c1ccccc1 | 3.26 ± 0.04 | -0.68 ± 0.03 |